Reactions found by calculation (gas phase, electronic energies; relative to separate molecules; ±1.1 kcal/mol)

CC(=O)C/[CH:1]=[CH:2]\CCl.O[c:3]1cc[cH:4]cc1>>CC(=O)C[C@@H:1]1[C@H:2](CCl)[C@H:4]2C=C[C@:3]1(O)C=C2
formed C1–C3, C2–C4
activation energy 32.7 kcal/mol, ΔE 3.4 kcal/mol